Computed reactions, easiest found (electronic energies, gas phase; from a machine-learned potential)

Start: NC(C=O)=C1NN1

| product | barrier (kcal/mol) | reaction energy (kcal/mol) | kind |
|---|---|---|---|
| N=C([NH-])C(=[NH2+])C=O | 16.8 ± 0.6 | -21.9 ± 0.5 | ring opening |
| N=C(N)C(=N)C=O | 21.8 ± 2.1 | -53.4 ± 0.5 |  |
| N=C1C(O)C12NN2 | 48.6 ± 0.5 | 36.9 ± 0.6 |  |